Computed activation energies (gas phase, no zero-point energy; closed-shell steps only)

# CC1=C=C(CO)C=C1O

| product | barrier (eV) |
|---|---|
| CC1=CC2(C=C1O)CO2 | 0.66 ± 0.09 |
| CC1=C=C(CO)CC1=O | 2.25 ± 0.09 |
| CC1=CC(CO)=CC1=O | 2.78 ± 0.09 |

# C=C[C@@H]1C[C@@H]1N(C)C

| product | barrier (eV) |
|---|---|
| C/C=C\C=C\N(C)C | 2.49 ± 0.02 |
| C=C/C=C\CN(C)C | 2.53 ± 0.02 |
| C=C=CCCN(C)C | 2.70 ± 0.03 |
| C=C=CC(C)N(C)C | 2.86 ± 0.09 |
| C=CCC(=C)N(C)C | 2.89 ± 0.09 |
| C=C[C@@H]1[CH-][C@@H]1[NH+](C)C | 3.00 ± 0.02 |
| C=C/C(C)=C\N(C)C | 3.26 ± 0.09 |
| C[C@@H]1CN(C)[C@H]2C[C@@H]12 | 4.10 ± 0.03 |

# O=[N+]([O-])[C@@H]1C[C@H]1/C=C/F

| product | barrier (eV) |
|---|---|
| O=[N+]([O-])[C@@H]1CC=C[C@H]1F | 2.14 ± 0.09 |
| O=NOC/C=C/C=C/F | 2.42 ± 0.03 |
| C=CC(/C=C/F)ON=O | 2.44 ± 0.09 |
| [O-][N+]1=CC(/C=C/F)CO1 | 2.75 ± 0.03 |
| O=NO[C@@H]1C[C@H]1/C=C/F | 3.16 ± 0.03 |